Retro-[2+2] cycloaddition: 10 computed examples (gas phase, no zero-point energy; products apart; closed-shell steps only)

(barrier, reaction energy; kcal/mol)
C[C@@H]1OC(=S)[C@@]1(C)S | C/C=C(\C)S.O=C=S | 38 ± 1 | -15 ± 1
O=C1NOC1S | N=C=O.O=CS | 42 ± 2 | -50 ± 1
O=C(ON=S)N1CCO1 | C=NC(=O)ON=S.C=O | 42 ± 2 | -22 ± 1
C=C(S)C1NN(C)C1=O | C=C(S)C=N.CN=C=O | 47 ± 1 | -14 ± 1
C=C[C@@H]1C[C@@](O)(Cl)S1 | C=CC=C.OC(=S)Cl | 52 ± 2 | 15 ± 1
CO[C@@H](C)[C@]1(OC)C[C@@H](C)O1 | C=CC.COC(=O)C(C)OC | 56 ± 1 | -5 ± 1
C[C@@H]1CO[C@@]1(Cl)CC[SiH3] | C/C=C(\Cl)CC[SiH3].C=O | 60 ± 1 | 16 ± 1
ClC=C=C1OCC1Br | C=CBr.O=C=C=CCl | 62 ± 1 | 5 ± 1
N[C@@H]1OC[C@@H]2OC[C@]12P | C=O.NC1OCC=C1P | 65 ± 1 | 11 ± 1
PC1=CCO1 | C#CP.C=O | 74 ± 1 | 18 ± 1